Loss of methanol, calculated reaction energy and barrier (gas phase, no zero-point energy; products apart, ions in contact; closed-shell steps only)

reaction energy, barrier in kcal/mol
COCCCl → C=CCl.CO: +17.5 ± 0.4, 71.6 ± 0.4
CCC(S)C(=O)C(=O)OC → CCC1SC(=O)C1=O.CO: +21.4 ± 0.7, 48.3 ± 0.7
COC([O-])(F)CCCl → CO.O=C(F)C[CH-]Cl: +34.0 ± 0.6, 35.1 ± 0.6
COOCOCCCl → CO.O=COCCCl: -63.2 ± 0.6, 42.1 ± 2.1
CCCSC(C)OC → C=CSCCC.CO: +19.6 ± 0.6, 69.9 ± 0.6
COC[C@H](C)[C@@](O)(P)CO → CO.COCC(C)C(=O)P: +14.5 ± 0.7, 91.1 ± 0.7